Easiest reactions found, calculated (electronic energies, gas phase; products apart; closed-shell steps only)

reaction, reaction energy, barrier (kcal/mol)
CC/C(F)=C(/C)C(C)=S -> C/C=C(F)/C(C)=C(/C)S | 3.5 ± 0.6 | 25.4 ± 0.6
CC/C(F)=C(/C)C(C)=S -> C/C=C(F)\C(C)=C(\C)S | 4.0 ± 0.6 | 26.0 ± 0.6
CCN1C(=O)C=C(F)C1Br -> CC/N=C(\Br)C(F)C=C=O | 28.6 ± 0.7 | 59.8 ± 0.7
CCN1C(=O)C=C(F)C1Br -> C/C=[N+]1\C([O-])=C[C@H](F)[C@@H]1Br | 31.6 ± 0.7 | 77.4 ± 0.7
CCN1C(=O)C=C(F)C1Br -> C=C.O=C1C=C(F)C(Br)N1 | 25.6 ± 0.7 | 84.1 ± 0.7
CCN1C(=O)C=C(F)C1Br -> C/C=[N+]1/C([O-])=C[C@H](F)[C@H]1Br | 27.3 ± 0.7 | 85.5 ± 0.7
CCN1C(=O)C=C(F)C1Br -> CCN1C(=O)C1/C(F)=C\Br | 52.3 ± 0.7 | 91.5 ± 2.1
CCN1C(=O)C=C(F)C1Br -> CCn1c(O)cc(F)c1Br | 16.9 ± 0.7 | 111.2 ± 0.7
CCN1C(=O)C=C(F)C1Br -> CCN1C(=O)C=C=C1Br.F | 70.1 ± 0.7 | 113.0 ± 0.8
O=C(Cc1cccs1)C(=O)CC1CO1 -> O=C(/C=C/CO)C(=O)Cc1cccs1 | -11.5 ± 1.0 | 53.5 ± 1.0
O=C(Cc1cccs1)C(=O)CC1CO1 -> CC(=O)CC(=O)C(=O)Cc1cccs1 | -29.2 ± 1.0 | 61.8 ± 2.2
O=C(Cc1cccs1)C(=O)CC1CO1 -> O=CCCC(=O)C(=O)Cc1cccs1 | -24.5 ± 1.0 | 62.6 ± 2.2